Calculated reactions (electronic energies, gas phase; from a machine-learned potential)

C=C[C:1]1=C[C:2]2=C(CC1)[S:3]2 → C=C[C:1]12C=[C:2]1C(=[S:3])CC2 ([1,5] shift of a group): broken C2-S3; formed C1-C2; barrier 20.7 ± 2.1 kcal/mol, reaction energy +11.8 ± 0.7 kcal/mol

C=CC1=CC2=C(S2)[CH2:1][CH2:2]1 → C=CC(/C=C1/SC1=[CH2:1])=[CH2:2] (ring opening): broken C1-C2; barrier 34.5 ± 0.7 kcal/mol, reaction energy -5.3 ± 0.6 kcal/mol

C=CC1=CC2=[C:1](C[CH2:2]1)S2 → C=CC1=[CH:2]C[CH:1]2SC2=C1 ([1,5] hydrogen shift): broken C2-H3; formed C1-H3; barrier 36.2 ± 0.6 kcal/mol, reaction energy -21.8 ± 0.6 kcal/mol

C=CC1=C[C:1]2=C(C[CH2:2]1)[S:3]2 → C=CC1=[CH:2]CC([SH:3])=[C:1]=C1 (rearrangement): broken C1-S3, C2-H4; formed S3-H4; barrier 40.6 ± 0.7 kcal/mol, reaction energy +0.2 ± 0.6 kcal/mol

C=C[C:1]1=CC2=C(S2)[CH2:2]C1 → C=C[CH:1]1C=C2SC2=[CH:2]C1 ([1,5] hydrogen shift): broken C2-H3; formed C1-H3; barrier 47.8 ± 0.6 kcal/mol, reaction energy -1.9 ± 0.6 kcal/mol

C1=C(C=[CH2:1])CC[C:2]2=C1S2 → C1=C2C=C3S[C:2]3(CC2)[CH2:1]1 (ring closure (ring of 6)): formed C1-C2; barrier 58.8 ± 2.1 kcal/mol, reaction energy +29.2 ± 0.7 kcal/mol